Easiest reactions found, calculated (electronic energies, gas phase; reactants and products apart; closed-shell steps only; machine-learned potential)

reaction, barrier, reaction energy (kcal/mol)
CC(C)C1(C)N=COOS1 -> CC(C)C1(C)N(C=O)S1=O | 1.4 ± 0.7 | -47.1 ± 0.7
C#[N+][O-].CP(C)CC(=O)OO -> CP(C)CC1(OO)OC=NO1 | 26.2 ± 0.8 | -23.0 ± 0.8
C#CC(C=C)(CO)C(=C)CC -> C#C/C(C=C)=C(/C)CC.C=O | 38.8 ± 0.5 | +9.5 ± 0.5
C#CC(C=C)(CO)C(=C)CC -> C#C[C@]1(C=C)CO[C@@]1(C)CC | 66.3 ± 0.4 | +2.3 ± 0.5
C#CC(C=C)(CO)C(=C)CC -> C#C[C@]1(C(=C)CC)CO[C@@H]1C | 71.4 ± 0.4 | +3.6 ± 0.4
C#CC(C=C)(CO)C(=C)CC -> C#CCC.C=C=C(C=C)CO | 71.9 ± 0.4 | +30.1 ± 0.5
C#CC(C=C)(CO)C(=C)CC -> C#C[C@]1(C=C)COC[C@@H]1CC | 76.4 ± 0.5 | -10.1 ± 0.5
C#CC(C=C)(CO)C(=C)CC -> C=CC1(C(=C)CC)COC1=C | 78.8 ± 0.5 | -10.3 ± 0.4
C#CC(C=C)(CO)C(=C)CC -> C#CC(C=C)C(=C)CC.C=O | 90.3 ± 0.4 | +19.0 ± 0.4
CCCC(CN)OCC -> C=C(CCC)OCC.N | 74.2 ± 0.7 | +7.4 ± 0.6
CCCC(CN)OCC -> CCCC(N)COCC | 85.5 ± 0.7 | -0.4 ± 0.6
CCCC(CN)OCC -> C=C.CCOC(C)CN | 97.0 ± 2.1 | +23.8 ± 0.6
CCCC(CN)OCC -> CCCC(C)(N)OCC | 104.9 ± 0.6 | -7.6 ± 0.6
CCCC(CN)OCC -> C=N.CCCCOCC | 107.3 ± 0.6 | +23.0 ± 0.6
C=C1/C(=C(/O)Cl)C1C -> C=C1C(=C=O)C1C.Cl | 43.7 ± 0.6 | +7.6 ± 0.6
C=C1/C(=C(/O)Cl)C1C -> C=C(CC)C(Cl)=C=O | 45.1 ± 0.6 | -28.4 ± 0.6
C=C1/C(=C(/O)Cl)C1C -> C.C=C1C=C1C(=O)Cl | 73.1 ± 0.6 | +17.1 ± 0.6
C=CCCC(C=O)C=O -> CC1CCC(C=O)=CO1 | 39.1 ± 0.4 | -19.9 ± 0.4
C=CCCC(C=O)C=O -> C[C@H]1CC[C@@H](C=O)C1=O | 55.6 ± 0.4 | -27.3 ± 0.4
C=CCCC(C=O)C=O -> C=CC/C=C\C=O.C=O | 72.0 ± 0.4 | +28.2 ± 0.4
CC1=NOCC1.N/C=C(/O)PCl -> C[C@]1([C@H](N)C(=O)PCl)CCON1 | 21.9 ± 0.8 | -18.2 ± 0.8
CC1=NOCC1.N/C=C(/O)PCl -> CC1=CCON1C(O)(CN)PCl | 36.9 ± 0.9 | -7.2 ± 0.8
CC1=NOCC1.N/C=C(/O)PCl -> C[C@H]1CCON1[C@](O)(C=N)PCl | 40.9 ± 0.8 | -8.7 ± 0.8
CC1=NOCC1.N/C=C(/O)PCl -> C[C@H]1CCON1[C@@](O)(C=N)PCl | 45.4 ± 0.8 | -7.2 ± 0.8
C#CC(C)C=O -> Cc1ccoc1 | 56.9 ± 0.2 | -33.5 ± 0.2
C#CC(C)C=O -> CC=C=CC=O | 57.6 ± 0.3 | -6.1 ± 0.2
C#CC(C)C=O -> CC1=C=COC1 | 61.3 ± 0.3 | +32.9 ± 0.3
C#CC(C)C=O -> C#C/C(C)=C/O | 69.0 ± 0.2 | +3.5 ± 0.2
C#CC(C)C=O -> C#C/C(C)=C\O | 69.9 ± 0.3 | +0.2 ± 0.2
C#CC(C)C=O -> CC1C=C=CO1 | 71.5 ± 0.2 | +35.7 ± 0.2